Isomers, calculated energies in kcal/mol (gas phase, electronic energies; best shapes found; from a machine-learned potential)

CB(C)N(CN)C(C)=O  0
CC1=[N+](CN)[B-](C)(C)O1  4 ± 1
C=C(O)N(CN)B(C)C  19 ± 1

C=C=CB(O)O  0
C#CCB(O)O  3 ± 1
OB(O)C1=CC1  22 ± 1
C=CC1OB1O  27 ± 1
OCC1=CB1O  53 ± 1

C=C1CCC(C)(C=O)O1  0
C=C(CC)OC(C)=C=O  29 ± 1
CC#COCC(=O)CC  41 ± 1

C=C1SCC2CSSN=C12  0
S=C1CSCC2CSN=C12  7 ± 2
S/N=C1\C2=CSCC1CS2  38 ± 2
C=C1SCC(C[S-])C1=[N+]=S  51 ± 2
S=NC1=C2CSCC1CS2  55 ± 2